Computed activation energies (gas phase, electronic energies; relative to separate molecules; machine-learned potential, ±0.03 eV)

# C=C1OC(=O)C(O)N1C=C=O

| product | barrier (eV) | kind |
|---|---|---|
| C/C(=N\C=C=O)OC(=O)C=O | 2.04 |  |
| C=C(/N=C/C=O)OC(=O)C=O | 2.16 |  |
| C=C(/N=C\C=O)OC(=O)C=O | 2.17 |  |
| C=C1OC(=O)C2OC(O)=CN12 | 2.19 |  |
| C=C1N=CC(=O)O/C(=C\O)O1 | 2.23 | [3,3] sigmatropic shift |
| C#COCC1=NC(O)C(=O)O1 | 2.57 | [3,3] sigmatropic shift |

# CC1=CCNC=C1S

| product | barrier (eV) | kind |
|---|---|---|
| CC1=C(S)C=NCC1 | 2.07 | [1,5] hydrogen shift |
| CC1=C(S)CNC=C1 | 2.28 | [1,5] hydrogen shift |
| CC1=C([S-])C=[NH+]CC1 | 3.41 | [1,4] hydrogen shift |

# N#CC(=O)CS.O=NC1(O)CC1

| product | barrier (eV) | kind |
|---|---|---|
| N#CC(O)(CS)OC1(N=O)CC1 | 1.63 | addition |